Lowest calculated barriers found (gas phase, electronic energies; ±0.8 kcal/mol)

From C=CC1=C(O)C(=O)C(C)NC1
→ C/C=C1/CNC(C)C(=O)C1=O: ΔE +8 kcal/mol   Ea = 37 kcal/mol
→ CC1NCC2=CCOC2=C1O: ΔE +10 kcal/mol   Ea = 51 kcal/mol
→ C=C/C=C(\O)C(=O)C(C)N=C: ΔE +20 kcal/mol   Ea = 98 kcal/mol